Isomers by computed energy, kJ/mol (gas phase, electronic energies; best shapes found; ±3 kJ/mol)

CPC(C)(C)[C@H]([SiH3])[C@H](C)C=O < C=C(CO)C([SiH3])C(C)(C)PC < CPC(C)(C)[C@H]([SiH3])[C@@]1(C)CO1 < CPC(C)(C)[C@H]([SiH3])[C@@]1(C)[CH-][OH+]1
0, 44, 80, 332